Computed reactions, easiest found (electronic energies, gas phase; products apart; closed-shell steps only; machine-learned potential)

From C[C@H]1CCC[C@@](C)(N)C1
- C=C1CCCC(C)C1.N: ΔE 16.1 ± 0.6 kcal/mol   barrier 78.8 ± 0.6 kcal/mol
- CC(=N)CCCC(C)C: ΔE 14.8 ± 0.6 kcal/mol   barrier 101.3 ± 0.6 kcal/mol
- C=C(N)CCCC(C)C: ΔE 18.4 ± 0.6 kcal/mol   barrier 108.3 ± 2.1 kcal/mol

From CC(=N)C(C)P(C)C
- C/C=C(/C)NP(C)C: ΔE -1.5 ± 0.6 kcal/mol   barrier 53.5 ± 0.7 kcal/mol
- CC#N.CCP(C)C: ΔE 6.1 ± 0.6 kcal/mol   barrier 99.2 ± 0.6 kcal/mol
- C.CC(C#N)P(C)C: ΔE 2.2 ± 0.6 kcal/mol   barrier 99.6 ± 0.6 kcal/mol

From N#C[C@H](Br)[C@H]1NC1=O
- Br.N#C/C=C/N=C=O: ΔE -24.9 ± 0.6 kcal/mol   barrier 26.7 ± 0.6 kcal/mol
- N#C/C=C\NC(=O)Br: ΔE -43.5 ± 0.6 kcal/mol   barrier 29.7 ± 0.6 kcal/mol
- N#C[C@H](Br)[C@@H]1OC1=N: ΔE 4.7 ± 0.6 kcal/mol   barrier 37.9 ± 2.1 kcal/mol
- N#CC(Br)C(=O)C=N: ΔE -17.7 ± 0.6 kcal/mol   barrier 54.7 ± 0.6 kcal/mol
- N#C[C@H](Br)[C@H]1N=C1O: ΔE 6.3 ± 0.6 kcal/mol   barrier 71.6 ± 0.6 kcal/mol

From CC(N)=C=COCl
- C/C(N)=C(/Cl)C=O: ΔE -72.9 ± 0.5 kcal/mol   barrier 19.8 ± 2.1 kcal/mol
- C/C(N)=C1\OC1Cl: ΔE -31.0 ± 0.5 kcal/mol   barrier 31.2 ± 2.1 kcal/mol
- C#CC(C)=N.OCl: ΔE 14.6 ± 0.5 kcal/mol   barrier 38.9 ± 0.5 kcal/mol